Reactions found by calculation (gas phase, electronic energies; reactants and products apart; closed-shell steps only)

reactant: CNCCC(C)C(=[O:1])[SH:2]
product: CNCCC(C)C([OH:1])=[S:2]
bonds: broken S2–H3; formed O1–H3
reaction energy: 3 ± 1 kcal/mol
barrier: 31 ± 1 kcal/mol

reactant: CNCC[CH:1](C)[C:2](=O)[SH:3]
product: CNCC[CH2:1]C.O=[C:2]=[S:3]
bonds: broken C1–C2, S3–H4; formed C1–H4
reaction energy: -4 ± 1 kcal/mol
barrier: 72 ± 1 kcal/mol

reactant: CNCC[CH:1](C)[C:2](=O)[SH:3]
product: CNCC[CH:1](C)[SH:3].[O+]#[C-:2]
bonds: broken C1–C2, C2–S3; formed C1–S3
reaction energy: 12 ± 1 kcal/mol
barrier: 91 ± 2 kcal/mol

reactant: C=[C:1]=C(C)[C@@H](N)[C@H](C)[NH2:2]
product: C=[C:1]1[C-](C)[C@@H](N)[C@H](C)[NH2+:2]1
bonds: formed C1–N2
reaction energy: 22 ± 1 kcal/mol
barrier: 33 ± 1 kcal/mol

reactant: C=[C:1]=C(C)[C@@H:2](N)[C@H:3](C)[NH2:4]
product: C=[CH:1]/C(C)=[CH:2]\N.C[CH:3]=[NH:4]
bonds: broken C2–C3, N4–H5; formed C1–H5
reaction energy: 1 ± 1 kcal/mol
barrier: 46 ± 1 kcal/mol

reactant: C=C=[C:1](C)[C@H:2]([C@H](C)N)[NH2:3]
product: C=C=[CH:1]C.CC(N)[CH:2]=[NH:3]
bonds: broken C1–C2, N3–H4; formed C1–H4
reaction energy: 20 ± 1 kcal/mol
barrier: 95 ± 1 kcal/mol

reactant: FC(Br)(Br)OC(=[S:1])[O:2][SiH3:3]
product: FC(Br)(Br)OC([S:1][SiH3:3])=[O:2]
bonds: broken O2–Si3; formed S1–Si3
reaction energy: -1 ± 1 kcal/mol
barrier: 16 ± 1 kcal/mol

reactant: FC(Br)(Br)[O:1][C:2](=S)[O:3][SiH3:4]
product: FC(Br)(Br)[O:1][SiH3:4].S=[C:2]=[O:3]
bonds: broken O1–C2, O3–Si4; formed O1–Si4
reaction energy: -19 ± 1 kcal/mol
barrier: 26 ± 1 kcal/mol

reactant: F[C:1](Br)(Br)[O:2]C(O[SiH3])=[S:3]
product: F[C:1](Br)(Br)[S:3]C(O[SiH3])=[O:2]
bonds: broken C1–O2; formed C1–S3
reaction energy: -12 ± 1 kcal/mol
barrier: 59 ± 1 kcal/mol

reactant: C1C[C:3](=[NH:2])NN1.CC(F)(CCl)[NH2:1]
product: C[C@@](F)(CCl)[NH:1][C@@:3]1([NH2:2])CCNN1
bonds: broken N1–H4; formed N1–C3, H4–N2
reaction energy: -4 ± 1 kcal/mol
barrier: 45 ± 1 kcal/mol

reactant: CS[CH2:1][C:2]1([S:3]C)CCN1
product: CS/[CH:1]=[C:2]1/CCN1.C[SH:3]
bonds: broken C1–H4, C2–S3; formed S3–H4
reaction energy: 20 ± 1 kcal/mol
barrier: 47 ± 1 kcal/mol

reactant: CSC[C:1]1(SC)[CH2:2][CH2:3][NH:4]1
product: CSC[C:1](SC)=[NH:4].[CH2:2]=[CH2:3]
bonds: broken C1–C2, C3–N4
reaction energy: 7 ± 1 kcal/mol
barrier: 58 ± 2 kcal/mol

reactant: CSC[C:1]1([S:2][CH3:3])CC[NH:4]1
product: CSC[C:1](CC[NH:4][CH3:3])=[S:2]
bonds: broken C1–N4, S2–C3; formed C3–N4
reaction energy: -4 ± 1 kcal/mol
barrier: 70 ± 1 kcal/mol

reactant: CN(C)C[CH2:3][CH:1](C)[F:2]
product: CN(C)C/[CH:3]=[CH:1]/C.[FH:2]
bonds: broken C1–F2, C3–H4; formed F2–H4
reaction energy: 15 ± 1 kcal/mol
barrier: 62 ± 1 kcal/mol

reactant: CN(C)CC[CH:2]([CH3:1])[F:3]
product: CN(C)CC[CH:2]=[CH2:1].[FH:3]
bonds: broken C1–H4, C2–F3; formed F3–H4
reaction energy: 18 ± 1 kcal/mol
barrier: 64 ± 1 kcal/mol

reactant: CC1(C)[C:1](C)=[N:2]1.FC[C:3]1=N[CH2:4]N1
product: CC1(C)[C@:1](C)([C@:3]2(CF)N=[CH:4]N2)[NH:2]1
bonds: broken C4–H5; formed C1–C3, N2–H5
reaction energy: -30 ± 1 kcal/mol
barrier: 44 ± 1 kcal/mol

reactant: C/C(=C\[C:1](=N\[OH:3])[CH3:2])C(C)N
product: C/C(=C\[C:1]#[N+][O-:3])C(C)N.[CH4:2]
bonds: broken C1–C2, O3–H4; formed C2–H4
reaction energy: 26 ± 1 kcal/mol
barrier: 74 ± 1 kcal/mol

reactant: CC(N)/C(=C/[C:2](=N/O)[CH3:3])[CH3:1]
product: CC(N)C(C=[C:2]=NO)=[CH2:1].[CH4:3]
bonds: broken C1–H4, C2–C3; formed C3–H4
reaction energy: 38 ± 1 kcal/mol
barrier: 95 ± 1 kcal/mol

reactant: NC([N:3]1C[N:2]1[CH3:1])=[O:4]
product: N/C(=[N:3]/C[N:2]=[CH2:1])[OH:4]
bonds: broken C1–H5, N2–N3; formed O4–H5
reaction energy: -22 ± 1 kcal/mol
barrier: 33 ± 1 kcal/mol

reactant: CN1[CH2:1][N:2]1C(N)=O
product: C[N+](=[CH2:1])/[N:2]=C(/N)[O-]
bonds: broken C1–N2
reaction energy: -5 ± 1 kcal/mol
barrier: 42 ± 1 kcal/mol

reactant: CN1CN1C([NH2:1])=[O:2]
product: CN1CN1C(=[NH:1])[OH:2]
bonds: broken N1–H3; formed O2–H3
reaction energy: 15 ± 1 kcal/mol
barrier: 50 ± 1 kcal/mol

reactant: NC(=O)[N:3]1C[N:2]1[CH3:1]
product: NC(=O)[NH:3]C[N:2]=[CH2:1]
bonds: broken C1–H4, N2–N3; formed N3–H4
reaction energy: -35 ± 1 kcal/mol
barrier: 55 ± 1 kcal/mol

reactant: CN1C[N:1]1[C:2](=O)[NH2:3]
product: CN1C[NH:1]1.O=[C:2]=[NH:3]
bonds: broken N1–C2, N3–H4; formed N1–H4
reaction energy: 19 ± 1 kcal/mol
barrier: 68 ± 1 kcal/mol

reactant: CN1N(C(N)=[O:2])[CH2:1]1
product: CN1/[N+](=C(\N)[OH:2])[CH-:1]1
bonds: broken C1–H3; formed O2–H3
reaction energy: 65 ± 1 kcal/mol
barrier: 68 ± 1 kcal/mol

reactant: CO[C@@:1]1([CH3:2])[C@@]2(C)CCN[C@H:3]21
product: CO[C:1](C1(C)CCN[CH2:3]1)=[CH2:2]
bonds: broken C1–C3, C2–H4; formed C3–H4
reaction energy: -10 ± 1 kcal/mol
barrier: 72 ± 1 kcal/mol

reactant: C([O:2][CH2:1][CH:5]=[NH:4])#[N:3].NC1([OH:6])CC1
product: C(=[O:2])=[NH:3].NC1([O:6][CH:5]2[CH2:1][NH:4]2)CC1
bonds: broken C1–O2, O6–H7; formed C1–N4, N3–H7, C5–O6
reaction energy: -14 ± 1 kcal/mol
barrier: 47 ± 1 kcal/mol

reactant: C=C(C(CCC)[OH:3])[C:2](CO)=[CH2:1]
product: C=C1[C@H](CCC)[O:3][CH2:1][C@H:2]1CO
bonds: broken O3–H4; formed C1–O3, C2–H4
reaction energy: -7 ± 1 kcal/mol
barrier: 70 ± 1 kcal/mol

reactant: C=C(C(O)CCC)[C:2](C[OH:3])=[CH2:1]
product: C=C([C@@H](O)CCC)[C@:2]1([CH3:1])C[O:3]1
bonds: broken O3–H4; formed C1–H4, C2–O3
reaction energy: 8 ± 1 kcal/mol
barrier: 71 ± 1 kcal/mol